Calculated reactions (electronic energies, gas phase; relative to separate molecules)

Reactions of C=C=C1CCC=C1O
- CC#CCCC=C=O: barrier 41.0 ± 0.4 kcal/mol
- C=C=C1CCCC1=O: barrier 66.7 ± 0.4 kcal/mol  ([1,3] hydrogen shift)
- C=CC1=C(O)C=CC1: barrier 72.7 ± 0.3 kcal/mol  ([1,5] hydrogen shift)
- C#CC1=C(O)CCC1: barrier 81.5 ± 0.3 kcal/mol  ([1,5] hydrogen shift)

* * *

Reactions of C=CC(F)N=C.NC1=CNOC1
- C=N[C@@H](F)[C@H](C)[C@H]1NOCC1=N: barrier 26.0 ± 0.8 kcal/mol  (addition)
- C=C/C(F)=N/CC1(N)CNOC1: barrier 31.7 ± 0.8 kcal/mol  (addition)

* * *

Reactions of CS/N=C(\C)N.O=C(Cl)NO
- CSN(C(C)=N)C(O)(Cl)NO: barrier 33.5 ± 0.8 kcal/mol  (addition)

* * *

Reactions of CNC(O)(F)C#CC(C)(C)P
- CNC(=O)C#CC(C)(C)P.F: barrier 21.7 ± 0.8 kcal/mol  (loss of hydrogen fluoride)
- CC(C)(P)C#CC(=O)F.CN: barrier 36.1 ± 0.8 kcal/mol  (loss of methylamine)
- C/N=C(\O)C#CC(C)(C)P.F: barrier 36.8 ± 0.8 kcal/mol  (loss of hydrogen fluoride)
- CNC(F)=C=C(O)C(C)(C)P: barrier 60.5 ± 0.8 kcal/mol  ([1,3] shift of a group)
- C/N=C(\F)C#CC(C)(C)P.O: barrier 60.8 ± 0.8 kcal/mol  (loss of water)
- C#CC(C)(C)P.C/N=C(\O)F: barrier 74.7 ± 0.8 kcal/mol